Calculated reaction energies (electronic energies, gas phase; products apart; closed-shell steps only)

reaction, reaction energy (kcal/mol)
O=NC(CO)c1ccco1 -> C=O.O/N=C/c1ccco1 | +2.3 ± 0.7
O=NC(CO)c1ccco1 -> [O-]/[NH+]=C(/CO)c1ccco1 | -12.2 ± 0.7
O=NC(CO)c1ccco1 -> OCC1=NO[C@@H]2C=CO[C@H]12 | -12.2 ± 0.7
O=NC(CO)c1ccco1 -> O=N[C@@H]1[C@@H](O)[C@@]12C=CCO2 | +29.4 ± 0.7
O=NC(CO)c1ccco1 -> O=N/C(CO)=C1/C=CCO1 | +6.2 ± 0.7
O=NC(CO)c1ccco1 -> C=O.O=NCc1ccco1 | +20.1 ± 0.7
C1=CC2(CCCC2)SC1 -> SC/C=C\C1=CCCC1 | +15.8 ± 0.6
C1=CC2(CCCC2)SC1 -> CCCCc1cccs1 | -6.1 ± 0.6
C1=CC2(CCCC2)SC1 -> C1=C[C@@H]2CCC[C@@H]2SC1 | +0.5 ± 0.6
O=C1N=CC1([SiH3])CO -> O=C=N/C=C(\[SiH3])CO | -20.4 ± 0.6
O=C1N=CC1([SiH3])CO -> C=O.O=C1NC=C1[SiH3] | +24.8 ± 0.6
O=C1N=CC1([SiH3])CO -> C#N.O=C=C([SiH3])CO | +1.8 ± 0.6
O=C1N=CC1([SiH3])CO -> OCC1=CN=C1O[SiH3] | +16.7 ± 0.6
C=N[C@@H](C)[C@](C)(CCC)ON -> CCC[C@]1(C)ONCN[C@H]1C | -10.6 ± 0.8
C=N[C@@H](C)[C@](C)(CCC)ON -> C=N[C@@H](C)[C@](C)(CCC)[NH2+][O-] | +14.2 ± 0.8
S=CC1SCCC=NS1 -> S/C=C1/SCCC=NS1 | -6.5 ± 0.6
S=CC1SCCC=NS1 -> [S-]C1=S2#[N+]CCCSC12 | +37.7 ± 0.6
S=CC1SCCC=NS1 -> C1=NSCC1.S=CC=S | +11.6 ± 0.6
S=CC1SCCC=NS1 -> [SH+]=CC1SCC=C[N-]S1 | +30.0 ± 0.6
CBc1ccc(OC)cc1 -> CBC1=CC(C)C(=O)C=C1 | +8.2 ± 0.7
CBc1ccc(OC)cc1 -> C=[O+]C1C=CC(=[BH-]C)C=C1 | +79.7 ± 2.1
CBc1ccc(OC)cc1 -> C=O.CBc1ccccc1 | +14.8 ± 0.7
C=C(N=O)C(=O)C(C)=O -> CC(=O)C(=O)C1=NOC1 | -2.8 ± 0.6
C=C(N=O)C(=O)C(C)=O -> CC12OCC(=NO1)C2=O | +43.0 ± 0.7
C=C(N=O)C(=O)C(C)=O -> C=C([O-])C(=O)C(C)=[N+]=O | +27.1 ± 2.1
C=C(N=O)C(=O)C(C)=O -> C=C(C=O)N=O.C=C=O | +28.0 ± 0.6
CBN -> C=BN.[H][H] | +57.1 ± 0.2
CBN -> CB=N.[H][H] | +35.8 ± 0.2
CBN -> B=N.C | +31.9 ± 0.2
N#Cc1ccc(CCN=O)cc1 -> N#CC1=CCC2(C=C1)CC=NO2 | +6.4 ± 0.8
CC(C)C(C)(CN)CF -> C=CC.CC(CN)CF | +21.6 ± 0.6
C=CCC(CNC(C)=O)N=O -> C=CCO/N=C\CNC(C)=O | -4.0 ± 0.8
C=CCC(CNC(C)=O)N=O -> CC(=O)NCC1=NOC(C)C1 | -31.7 ± 0.8
C=CCC(CNC(C)=O)N=O -> C=CC/C(CNC(C)=O)=N\O | -17.5 ± 0.8
C=CCC(CNC(C)=O)N=O -> C=CC/C(CNC(C)=O)=N/O | -17.5 ± 0.8
C=CCC(CNC(C)=O)N=O -> C.C=CCC(CN=C=O)N=O | +18.8 ± 0.8
CC(C)S[C@@H]1C[C@]1(C)Cl -> C=C1CC1SC(C)C.Cl | +29.5 ± 0.6
CC(C)S[C@@H]1C[C@]1(C)Cl -> C/C(Cl)=C(\C)SC(C)C | -8.8 ± 0.6
CC(C)S[C@@H]1C[C@]1(C)Cl -> CC1=CC1SC(C)C.Cl | +39.0 ± 0.6